Computed reactant, transition state and product (gas phase, electronic energies; from a machine-learned potential, ±0.6 kcal/mol)

C[C@H](F)C1=C[C@H](O)C1 → C=C(/C=C/O)C(C)F (ring opening)

Start (Å)
C -2.2 0.6 0.9
C -1.0 1.2 0.1
F -1.5 1.5 -1.2
C 0.1 0.3 -0.0
C 1.4 0.3 0.5
C 1.7 -1.1 -0.1
O 2.8 -1.2 -0.9
C 0.3 -1.0 -0.8
H -3.0 1.3 0.9
H -2.5 -0.3 0.4
H -1.9 0.4 1.9
H -0.7 2.2 0.5
H 1.9 0.9 1.1
H 1.8 -1.9 0.7
H 2.8 -0.5 -1.5
H 0.3 -0.9 -1.9
H -0.4 -1.8 -0.5

Saddle point (Å), 26.8 kcal/mol above the start
C -2.1 0.4 1.1
C -1.1 1.1 0.1
F -1.9 1.5 -1.0
C 0.0 0.3 -0.3
C 1.3 0.4 0.1
C 1.8 -0.9 0.0
O 3.1 -1.2 -0.4
C -0.0 -0.9 -1.1
H -2.9 1.0 1.3
H -2.4 -0.5 0.6
H -1.5 0.1 2.0
H -0.8 2.0 0.6
H 1.9 1.3 0.5
H 1.4 -1.7 0.6
H 3.4 -0.5 -0.9
H 0.6 -0.9 -2.0
H -0.9 -1.5 -1.1

Product (Å), -9.8 kcal/mol from the start
C -1.6 0.6 1.3
C -1.2 1.0 -0.1
F -2.3 1.1 -0.9
C -0.2 0.0 -0.7
C 1.2 0.1 -0.1
C 1.9 -1.0 0.2
O 3.1 -1.1 0.7
C -0.5 -0.8 -1.7
H -2.3 1.3 1.7
H -2.1 -0.4 1.2
H -0.7 0.5 1.9
H -0.7 2.0 -0.1
H 1.6 1.1 0.2
H 1.5 -2.0 -0.0
H 3.4 -0.2 0.8
H 0.3 -1.4 -2.2
H -1.5 -0.8 -2.1

Changing bonds at start, saddle and product (Å; atoms numbered as listed): C6–C8 1.57, 2.13, 3.03